Calculated reactions (gas phase, electronic energies; products apart; ±0.9 kJ/mol)

reactant: [OH:1][C@H:2]1[CH2:3][C@H:4]1[OH:5]
product: [CH:2](=[CH2:3])[CH:4]=[O:5].[OH2:1]
bonds: broken O1-C2, C3-C4, O5-H6; formed O1-H6
reaction energy: -40 kJ/mol
barrier: 204 kJ/mol

reactant: O[C@H]1[C@@H:2]([OH:1])[CH2:3]1
product: OC([CH:2]=[O:1])[CH3:3]
bonds: broken O1-H4, C2-C3; formed C3-H4
reaction energy: -98 kJ/mol
barrier: 240 kJ/mol

reactant: O[C@H:1]1[CH2:2][C@H:3]1O
product: O[CH2:1][C:3](O)=[CH2:2]
bonds: broken C1-C2, C3-H4; formed C1-H4
reaction energy: -61 kJ/mol
barrier: 258 kJ/mol

reactant: O[C@H:1]1[CH2:2][C@H:3]1O
product: O/[C:1]([CH3:2])=[CH:3]\O
bonds: broken C1-H4, C2-C3; formed C2-H4
reaction energy: -75 kJ/mol
barrier: 260 kJ/mol

reactant: O[C@H]1[C@@H:2]([OH:1])[CH2:3]1
product: OC1[CH:2]=[CH:3]1.[OH2:1]
bonds: broken O1-C2, C3-H4; formed O1-H4
reaction energy: 134 kJ/mol
barrier: 305 kJ/mol